Computed reactions, easiest found (gas phase, electronic energies; relative to separate molecules; ±0.8 kcal/mol)

From CS/C(O)=N\N.N=CC1CO1
  CS[C@@](O)(N=N)[C@@H](N)[C@H]1CO1   Ea = 32.4 kcal/mol, energy change -10.6 kcal/mol
  CO/C=C/NN(N)C(=O)SC   Ea = 61.9 kcal/mol, energy change -11.9 kcal/mol